Computed activation energies (gas phase, electronic energies; relative to separate molecules; closed-shell steps only; machine-learned potential)

**BC.C=Cc1ccc(N)cc1**
  CBCCc1ccc(N)cc1   barrier -5.3 ± 0.8 kcal/mol  (addition)
  CBC/C=C1/C=CC(N)=CC1   barrier 21.8 ± 0.8 kcal/mol  (addition)
  C=C[C@]1(BC)C=C[C@H](N)C=C1   barrier 34.2 ± 0.8 kcal/mol  (addition)
  C=CC1=CCC(N)=CC1BC   barrier 40.0 ± 0.8 kcal/mol  (addition)

**C=C[C@@H]1C[C@@]1(C)C=O**
  C=C(C=O)C/C=C\C   barrier 34.3 ± 0.4 kcal/mol
  C=C(C=O)C/C=C/C   barrier 50.1 ± 0.3 kcal/mol
  C=C/C=C/C(C)=C\O   barrier 53.4 ± 2.0 kcal/mol
  C/C=C/CC(C)=C=O   barrier 73.2 ± 0.3 kcal/mol
  C=C=CC/C(C)=C/O   barrier 76.5 ± 0.4 kcal/mol

**CC(=O)CC(CN)CP(C)C**
  C=C=O.CC(CN)CP(C)C   barrier 94.5 ± 0.8 kcal/mol  (loss of ketene)
  C=N.CC(=O)CCCP(C)C   barrier 107.2 ± 0.8 kcal/mol

**CCC(O)(CO)OC**
  CCC(=O)CO.CO   barrier 46.2 ± 0.3 kcal/mol  (loss of methanol)
  C/C=C(\CO)OC.O   barrier 62.4 ± 0.3 kcal/mol  (loss of water)
  CC/C(O)=C/O.CO   barrier 67.8 ± 0.3 kcal/mol  (loss of methanol)
  CC/C(=C/O)OC.O   barrier 74.5 ± 0.3 kcal/mol  (loss of water)
  CC.COC(=O)CO   barrier 85.3 ± 0.3 kcal/mol  (loss of ethane)